Isomers by computed energy, kcal/mol (gas phase, electronic energies; best shapes found; machine-learned potential, ±0.4 kcal/mol)

isomer,energy
C=C1CC(N)=[NH+]1,0.0
C#CCC(N)=[NH2+],3.5
N=C1CC=C[NH2+]1,10.6
C#CCC(=N)[NH3+],33.0
C#C/C=C(\N)[NH3+],34.3

isomer,energy
CC(=N)/C(N)=C\O,0.0
CC(=N)/C(N)=C/O,0.1
CC1=C(N)C(O)N1,22.6

isomer,energy
[NH2+]=CCC(=O)O,0.0
[NH2+]=CC=C(O)O,2.2
[NH3+]C1CC(=O)O1,27.6
N=CCC(O)=[OH+],31.8
NC(O)CC#[O+],37.5

isomer,energy
O=CNC1=CC(=O)OC1,0.0
O=C1C[C@@H]2N=CO[C@@H]2O1,2.5
O=C/N=C1\COC(=O)C1,15.0
O=C1CC(/N=C\O)=CO1,19.4
O=C/N=C1/C=C(O)OC1,21.4
O=CC/C(C=O)=N/C=O,38.3